Lowest calculated barriers found (electronic energies, gas phase; reactants and products apart; closed-shell steps only; machine-learned potential, ±0.9 kcal/mol)

**CC(=O)c1ccc(C#N)cc1.CN=[N+]=[N-]**
* CC(=O)C1=CC=C(C#N)[C@H]2N=NN(C)[C@@H]12, activation energy 29 kcal/mol   ΔE = 4 kcal/mol
* CC(=O)[C@]12C=CC(C#N)=C[C@H]1N=NN2C, activation energy 31 kcal/mol   ΔE = 10 kcal/mol
* CC(=O)[C@]12C=CC(C#N)=C[C@H]1N(C)N=N2, activation energy 32 kcal/mol   ΔE = 8 kcal/mol
* CC(=O)C1=C[C@H]2N=NN(C)[C@@]2(C#N)C=C1, activation energy 34 kcal/mol   ΔE = 9 kcal/mol
**C/C=C(\Br)C(O)N(C)CCl**
* Br.C/C=C(\C=O)N(C)CCl, activation energy 57 kcal/mol   ΔE = 12 kcal/mol
* CC[C@]1(Br)O[C@@H]1N(C)CCl, activation energy 71 kcal/mol   ΔE = 12 kcal/mol
* C/C=C\Br.CN(C=O)CCl, activation energy 72 kcal/mol   ΔE = 4 kcal/mol
* C=NC(O)/C(Br)=C/C.CCl, activation energy 85 kcal/mol   ΔE = 21 kcal/mol